Calculated reactions (electronic energies, gas phase)

Reactant: CN[C@H](C)N[C@@H](F)CO
Product: CNC(C)/N=C\CO.F
Barrier: 187 ± 3 kJ/mol

Reactant: CN[C@H](C)N[C@@H](F)CO
Product: CNC(C)/N=C/CO.F
Barrier: 194 ± 3 kJ/mol

Reactant: CN[C@H](C)N[C@@H](F)CO
Product: C/C=N\C.NC(F)CO
Barrier: 286 ± 3 kJ/mol

Reactant: C=CC([SiH3])N/C=C/C(F)(F)F
Product: N=CC(C/C=C/[SiH3])C(F)(F)F
Barrier: 141 ± 3 kJ/mol

Reactant: C=CC([SiH3])N/C=C/C(F)(F)F
Product: N=CC(C/C=C\[SiH3])C(F)(F)F
Barrier: 181 ± 3 kJ/mol

Reactant: C=CC([SiH3])N/C=C/C(F)(F)F
Product: C=C[C-]([SiH3])/[NH+]=C\CC(F)(F)F
Barrier: 184 ± 3 kJ/mol

Reactant: C=CC([SiH3])N/C=C/C(F)(F)F
Product: C=C[C@H]1NC[C@@H](C(F)(F)F)[SiH2]1
Barrier: 196 ± 3 kJ/mol

Reactant: C=CC([SiH3])N/C=C/C(F)(F)F
Product: FC(F)(F)[C@H]1[C@@H]2C[C@H]1N[C@H]2[SiH3]
Barrier: 243 ± 9 kJ/mol

Reactant: C=CC([SiH3])N/C=C/C(F)(F)F
Product: C=CC([SiH3])/N=C/CC(F)(F)F
Barrier: 250 ± 3 kJ/mol

Reactant: C=CC([SiH3])N/C=C/C(F)(F)F
Product: C=C=C[SiH3].N/C=C/C(F)(F)F
Barrier: 341 ± 3 kJ/mol

Reactant: C=CC(Br)N/C=C/C(C)=O
Product: CC(=O)C(C=N)C/C=C/Br
Barrier: 187 ± 3 kJ/mol

Reactant: C=CC(Br)N/C=C/C(C)=O
Product: C=CC(Br)/N=C/CC(C)=O
Barrier: 283 ± 3 kJ/mol

Reactant: C=CC(Br)N/C=C/C(C)=O
Product: CC(=O)[C@H]1C=N[C@@H](Br)CC1
Barrier: 290 ± 3 kJ/mol

Reactant: C=CC(C#N)N/C=C\Oc1ccccc1
Product: N#C/C=C\CC(C=N)Oc1ccccc1
Barrier: 166 ± 5 kJ/mol

Reactant: COOC1OS1
Product: COSOC=O
Barrier: 91 ± 9 kJ/mol

Reactant: COOC1OS1
Product: COOC(=O)S
Barrier: 186 ± 9 kJ/mol

Reactant: CC(C)[N+]#C/C=C/[BH2-]Br
Product: CC(C)N=C=CCBBr
Barrier: 25 ± 3 kJ/mol